Loss of methanethiol: 6 computed examples (gas phase, electronic energies; closed-shell steps only; from a machine-learned potential, ±0.03 eV)

(barrier; eV)
CNNCC(C)(S)SC | CNNCC(C)=S.CS | 1.53
C=C(C)CC(O)(O)SC | C=C(C)CC(=O)O.CS | 1.57
C=C(C)CC(CS)SC | C=C(C)/C=C/CS.CS | 3.04
OC(O)(CS)c1cccs1 | CS.O=C(O)c1cccs1 | 3.51
CCC(C)(O)CS | CCC(C)=O.CS | 3.78
CSCC(O)O | CS.OC1CO1 | 3.85